Calculated reaction path (gas phase, electronic energies; machine-learned potential, ±0.03 eV)

C=[O+]CC(N)=O → C=[O+]C.N=C=O (loss of isocyanic acid)

Start (Å)
C 0.57 0.57 0.38
O 0.53 -0.91 0.56
C -0.03 -1.42 1.54
C -0.36 0.99 -0.76
N -0.47 0.15 -1.80
O -0.91 2.06 -0.63
H 1.61 0.78 0.17
H 0.23 1.03 1.31
H -0.05 -2.50 1.58
H -0.49 -0.80 2.30
H -1.02 0.46 -2.59
H 0.17 -0.61 -1.95

Saddle point (Å), 2.25 eV above the start
C 0.86 0.63 0.92
O 1.00 -0.62 0.62
C 0.02 -1.53 0.69
C -0.36 1.28 -1.20
N -0.89 0.14 -1.24
O -0.01 2.37 -1.34
H 1.74 1.23 0.76
H 0.03 0.94 1.54
H 0.37 -2.53 0.47
H -0.77 -1.35 1.41
H -1.61 -0.05 -1.94
H -0.61 -0.70 -0.59

Product (Å), -0.12 eV from the start
C 1.14 0.62 0.68
O 1.43 -0.58 0.53
C 0.69 -1.61 1.27
C -1.50 1.04 -1.64
N -2.26 1.03 -2.55
O -0.78 0.88 -0.72
H 1.70 1.33 0.09
H 0.40 0.93 1.41
H 1.44 -2.20 1.77
H -0.00 -1.14 1.96
H -2.64 1.69 -3.20
H 0.17 -2.19 0.51

Changing bonds at start, saddle and product (Å; atoms numbered as listed): C1–C4 1.53, 2.54, 3.54; N5–H12 1.00, 1.10, 5.06; C3–H12 3.59, 1.65, 1.08


C=[N+]([O-])[O-].OCCOO → O=[N+]([O-])C[O-].OCCO

Start (Å)
C 0.50 -0.20 -1.60
O -0.49 -1.11 -2.06
O -1.41 -1.39 -0.97
C -0.06 1.14 -1.17
O 0.94 1.91 -0.52
H 1.17 -0.09 -2.45
H 1.05 -0.64 -0.76
H -0.81 -1.61 -0.21
H -0.92 0.98 -0.51
H -0.40 1.71 -2.03
H 1.16 1.40 0.29
C -0.80 0.00 2.45
N 0.19 -0.52 1.75
O 1.29 0.14 1.57
O 0.09 -1.70 1.23
H -1.68 -0.59 2.56
H -0.65 0.98 2.85

Saddle point (Å), 1.06 eV above the start
C 0.21 -0.20 -1.73
O -1.06 -0.78 -1.71
O -1.33 -0.70 0.07
C 0.19 1.29 -1.40
O 1.41 1.72 -0.83
H 0.62 -0.38 -2.73
H 0.88 -0.69 -1.01
H -0.91 -1.56 0.14
H -0.65 1.46 -0.72
H 0.03 1.88 -2.30
H 1.43 1.34 0.07
C -1.01 -0.53 2.12
N 0.34 -0.48 1.98
O 0.90 0.65 1.79
O 1.00 -1.55 1.91
H -1.40 -1.46 2.49
H -1.50 0.41 2.27

Product (Å), -2.75 eV from the start
C 0.16 -0.37 -1.58
O -1.21 -0.71 -1.62
O -1.73 0.09 0.85
C 0.36 1.14 -1.49
O 1.71 1.47 -1.17
H 0.64 -0.77 -2.47
H 0.65 -0.82 -0.71
H -1.55 -0.44 -0.72
H -0.33 1.53 -0.74
H 0.14 1.60 -2.45
H 1.79 1.25 -0.23
C -1.21 -0.68 1.72
N 0.40 -0.25 2.17
O 0.98 0.66 1.59
O 0.91 -0.90 3.07
H -0.96 -1.72 1.44
H -1.60 -0.66 2.76

Bond lengths, start to saddle to product (Å; atoms in order): O2–O3 1.46, 1.81, 2.65; O3–H8 0.99, 0.97, 1.67; O2–H8 1.95, 2.02, 0.99; O3–C12 3.74, 2.08, 1.27


CC1NC=C2CCCB21 → CC1BCCC=C=CN1

Start (Å)
C 0.43 2.24 -1.57
C -0.55 1.24 -0.96
N -1.16 1.78 0.28
C -1.13 0.87 1.30
C -0.42 -0.25 0.99
C 0.12 -1.50 1.63
C 0.54 -2.35 0.41
C 0.93 -1.39 -0.75
B 0.03 -0.13 -0.43
H -0.06 3.18 -1.82
H 0.86 1.83 -2.48
H 1.23 2.46 -0.87
H -1.36 1.04 -1.67
H -1.92 2.44 0.22
H -1.63 1.14 2.22
H 1.00 -1.27 2.25
H -0.59 -2.04 2.27
H -0.32 -2.93 0.08
H 1.33 -3.06 0.65
H 1.99 -1.09 -0.65
H 0.84 -1.86 -1.73

Saddle point (Å), 2.95 eV above the start
C 0.96 2.29 -0.47
C -0.19 1.31 -0.67
N -1.32 1.63 0.24
C -1.70 0.57 1.00
C -1.09 -0.61 0.68
C 0.08 -1.28 1.14
C 0.46 -2.43 0.20
C 0.39 -1.65 -1.15
B 0.07 -0.26 -0.39
H 0.66 3.32 -0.66
H 1.77 2.05 -1.16
H 1.34 2.22 0.55
H -0.54 1.38 -1.70
H -1.91 2.43 0.09
H -2.46 0.74 1.75
H 1.07 -0.40 0.55
H 0.46 -1.19 2.15
H -0.25 -3.25 0.29
H 1.46 -2.79 0.41
H 1.32 -1.73 -1.70
H -0.42 -1.99 -1.79

Product (Å), 1.76 eV from the start
C 0.77 2.33 0.16
C 0.08 1.30 -0.73
N -1.35 1.21 -0.45
C -1.70 0.36 0.59
C -0.81 -0.40 1.22
C 0.10 -1.35 1.34
C 0.33 -2.33 0.20
C 0.14 -1.53 -1.10
B 0.76 -0.14 -0.68
H 0.31 3.32 0.03
H 1.82 2.41 -0.09
H 0.69 2.05 1.21
H 0.18 1.62 -1.78
H -1.86 2.08 -0.47
H -2.75 0.32 0.85
H 1.93 -0.14 -0.40
H 0.72 -1.41 2.23
H -0.33 -3.20 0.28
H 1.36 -2.69 0.27
H 0.67 -2.00 -1.93
H -0.91 -1.46 -1.37

Bond lengths, start to saddle to product (Å; atoms in order): C5–B9 1.50, 1.62, 2.47; C6–H16 1.09, 1.45, 2.81; B9–H16 3.07, 1.38, 1.20